Calculated reactions, lowest barriers found (gas phase, electronic energies; reactants and products apart; closed-shell steps only; from a machine-learned potential)

**CP1SC=C1F.N/C=C(/S)CO**

| product | barrier (kcal/mol) | reaction energy (kcal/mol) | kind |
|---|---|---|---|
| CP1S[C@H]([C@H](N)C(=S)CO)[C@H]1F | 14.0 ± 0.9 | -25.2 ± 0.8 | addition |
| CP1SC[C@]1(F)[C@H](N)C(=S)CO | 18.9 ± 0.9 | -29.0 ± 0.8 | addition |

* * *

**N[C@H]1C[C@@H](O)[C@](N)(O)C1**

| product | barrier (kcal/mol) | reaction energy (kcal/mol) | kind |
|---|---|---|---|
| N.N[C@@H]1CC(=O)[C@H](O)C1 | 40.4 ± 0.6 | 7.3 ± 0.6 | loss of ammonia |
| N=C1C[C@@H](N)C[C@H]1O.O | 53.2 ± 0.6 | 10.3 ± 0.6 | loss of water |
| NC1=C(O)CC(N)C1.O | 55.1 ± 0.6 | 13.8 ± 0.6 | loss of water |
| NC1=C[C@@H](N)C[C@H]1O.O | 57.9 ± 0.6 | 12.3 ± 0.6 | loss of water |
| N.N[C@@]1(O)CC=C[C@H]1O | 64.6 ± 0.6 | 14.5 ± 0.6 | loss of ammonia |
| N[C@H]1C=C[C@](N)(O)C1.O | 67.6 ± 0.6 | 13.5 ± 0.6 | loss of water |
| C[C@@H](N)C[C@@H](O)C(N)=O | 71.6 ± 0.6 | -16.5 ± 0.6 |  |

* * *

**C/C=C\C#CO**

| product | barrier (kcal/mol) | reaction energy (kcal/mol) | kind |
|---|---|---|---|
| CCC=C=C=O | 64.8 ± 0.3 | -14.4 ± 0.2 | [1,5] hydrogen shift |

* * *

**O=C=NC[C@@H]1[C@@H]2O[C@H]12**

| product | barrier (kcal/mol) | reaction energy (kcal/mol) | kind |
|---|---|---|---|
| O=C=NC/C=C/C=O | 20.3 ± 0.6 | -56.6 ± 0.6 |  |
| O=C=NCC1[C]OC1 | 54.0 ± 0.6 | 6.5 ± 0.6 |  |

* * *

**C/C(=N\O[C@H](N)P)[C@@H](O)F**

| product | barrier (kcal/mol) | reaction energy (kcal/mol) | kind |
|---|---|---|---|
| C/C(=N\O)C(O)F.N=CP | 48.8 ± 0.7 | 17.7 ± 0.7 |  |

* * *

**CO[C@]12C[C@H](O1)N(C)C2**

| product | barrier (kcal/mol) | reaction energy (kcal/mol) | kind |
|---|---|---|---|
| COC1([O-])CC=[N+](C)C1 | 19.9 ± 0.6 | 9.4 ± 0.6 | ring opening |
| C=C(CN(C)C=O)OC | 41.0 ± 0.8 | -25.7 ± 0.6 |  |